Computed reactions and their energies (gas phase, electronic energies; reactants and products apart; closed-shell steps only; from a machine-learned potential, ±3 kJ/mol)

Reactions of C[C@@H](O)[C@@H](N)NN
* CC(O)/C=N/N.N, ΔE +29 kJ/mol  (loss of ammonia)
* CC(O)C(=N)N.N, ΔE -96 kJ/mol  (loss of ammonia)
* CC(O)C=N.NN, ΔE +77 kJ/mol

Reactions of COC(Cl)(CC[SiH3])OCN
* CO/C(=C/C[SiH3])OCN.Cl, ΔE +86 kJ/mol  (loss of hydrogen chloride)
* CO/C(Cl)=C\C[SiH3].NCO, ΔE +106 kJ/mol

Reactions of BO.O=C(F)CCl
* OBOC(F)CCl, ΔE -192 kJ/mol  (addition)
* FC1(CCl)O[BH2-][OH+]1, ΔE +36 kJ/mol  ([2+2] cycloaddition)
* BF.O=C(O)CCl, ΔE -27 kJ/mol
* O=CCCl.OBF, ΔE -159 kJ/mol
* BOC(=O)CCl.F, ΔE +4 kJ/mol
* BOC(O)(F)CCl, ΔE -25 kJ/mol  (addition)
* O=C(F)C(Cl)BO.[H][H], ΔE +3 kJ/mol

Reactions of O=C[C@@]1(PO)O[C@@H](F)C1=O
* O=CC1=[PH](O)C(=O)C(F)O1, ΔE +44 kJ/mol  ([1,2] shift of a group)
* O=C/C(OC(F)C=O)=P\O, ΔE +1 kJ/mol
* O=C1[C@H](F)O[C@]12[C@H](O)P2O, ΔE +36 kJ/mol
* O=C=C(OC(F)C=O)PO, ΔE +38 kJ/mol
* O=C[C@@]1(O)PO[C@@H](F)C1=O, ΔE -65 kJ/mol

Reactions of CCONC#N.CN(C#N)C#N
* CCON=C=NC(=N)N(C)C#N, ΔE -68 kJ/mol  (addition)
* CCON(C#N)C(=N)N(C)C#N, ΔE -98 kJ/mol  (addition)

Reactions of [SiH3]/C=C(\Br)COP
* C=C(Br)C[SiH3].O=P, ΔE +48 kJ/mol
* OC/C(Br)=C(/[SiH3])P, ΔE +16 kJ/mol

Reactions of F.O=C(F)Cc1ccncc1
* OC(F)(F)Cc1ccncc1, ΔE -29 kJ/mol  (addition)
* O=C(F)CC1(F)C=CN=CC1, ΔE +79 kJ/mol  (addition)
* O=C(F)CC1=CC=NC(F)C1, ΔE +66 kJ/mol  (addition)
* O=C(F)CC1=CC=NCC1F, ΔE +75 kJ/mol  (addition)
* FCc1ccncc1.O[C]F, ΔE +262 kJ/mol

Reactions of C=C(CSC)[C@@](C)(S)[C@H](C)N
* C=C(C)[C@@](C)(S)[C@H](C)N.C=S, ΔE +99 kJ/mol
* C=C(CSC)C(=C)C(C)N.S, ΔE +76 kJ/mol  (loss of hydrogen sulfide)
* C=C(CSC)C(C)=S.CCN, ΔE +67 kJ/mol
* C=CCSC.CC(=S)C(C)N, ΔE +70 kJ/mol

Reactions of C=P.CSCC(=O)F
* CPO/C(F)=C\SC, ΔE -51 kJ/mol  (addition)
* CSCC(=O)CPF, ΔE -157 kJ/mol
* CSCC1(F)CPO1, ΔE -78 kJ/mol  ([2+2] cycloaddition)
* CS/C=C(\F)OCP, ΔE +43 kJ/mol  (addition)
* C=PC(O)(F)CSC, ΔE -29 kJ/mol  (addition)
* C=POC(F)CSC, ΔE -76 kJ/mol  (addition)
* C=PF.CSCC=O, ΔE -49 kJ/mol

Reactions of C=C(SN)SNO
* CC(=S)SN.N=O, ΔE +42 kJ/mol
* [NH-]S/C(CO)=[S+]/N, ΔE -81 kJ/mol  ([1,4] shift of a group)

Reactions of CP(C)CC(=O)F.c1cc[nH]c1
* CP(C)C[C@@]1(F)O[C@H]2C=C[C@@H]1N2, ΔE +92 kJ/mol  ([4+2] cycloaddition)
* CP(C)/C=C(/F)OC1CC=CN1, ΔE +111 kJ/mol  (addition)
* CP(C)[C@@H](C(=O)F)[C@H]1CC=CN1, ΔE 0 kJ/mol  (addition)
* CP(CC(=O)F)CC1C=CCN1, ΔE +25 kJ/mol  (addition)
* CP(CC(=O)F)CC1CC=CN1, ΔE -1 kJ/mol  (addition)

Reactions of CNC.O=C(F)CC1CCC1
* CN(C)C(=O)CC1CCC1.F, ΔE -43 kJ/mol